Calculated start, saddle point and product (electronic energies, gas phase; machine-learned potential, ±0.6 kcal/mol)

C/C(F)=C1\CSC=N1 → CC1(F)C/C1=N\C=S ([1,5] shift of a group)

14
reactant, positions in Å
C 1.176 -1.710 0.518
C 0.892 -0.270 0.725
F 1.712 0.297 1.625
C -0.049 0.474 0.134
C -1.015 -0.075 -0.908
S -2.038 1.349 -1.384
C -1.151 2.354 -0.250
N -0.207 1.834 0.435
H 1.105 -2.242 1.467
H 2.188 -1.844 0.136
H 0.475 -2.152 -0.185
H -0.501 -0.453 -1.789
H -1.658 -0.858 -0.510
H -1.423 3.396 -0.160

14
transition state, 62 kcal/mol above the reactant
C 0.855 -1.783 0.964
C 0.847 -0.349 0.578
F 1.971 0.270 0.901
C -0.200 0.451 0.075
C -0.338 -0.304 -1.112
S -2.121 1.964 -1.761
C -1.343 2.382 -0.362
N -0.427 1.708 0.379
H 1.032 -1.819 2.040
H 1.663 -2.321 0.473
H -0.097 -2.260 0.755
H -0.268 0.204 -2.062
H -0.461 -1.375 -1.104
H -1.606 3.334 0.090

14
product, 43 kcal/mol relative to the reactant
C 0.733 -1.724 0.886
C 0.958 -0.393 0.247
F 2.208 0.108 0.499
C -0.109 0.584 0.071
C 0.399 -0.072 -1.148
S -3.091 1.386 -0.864
C -1.843 2.088 -0.107
N -0.872 1.419 0.620
H 0.887 -1.652 1.960
H 1.428 -2.454 0.473
H -0.286 -2.060 0.703
H 1.036 0.527 -1.786
H -0.201 -0.823 -1.644
H -1.739 3.168 -0.054

Bond lengths, start to saddle to product (Å; atoms in order): C5–S6 1.82, 2.96, 3.79; C2–C5 2.52, 2.06, 1.54